Easiest calculated reactions found for CC(=O)OC(=O)C[Si](C)(C)C, by partner (electronic energies, gas phase; reactants and products apart; ±4 kJ/mol)

barrier and reaction energy in kJ/mol
hydrogen chloride → CC(=O)O.C[Si](C)(C)CC(=O)Cl   88   -15
hydrazine → CC(=O)NN.C[Si](C)(C)CC(=O)O   16   -76
phosphaethene → C=POC(C[Si](C)(C)C)OC(C)=O   207   -85
vinyl alcohol → CC(=O)OC(O)(CC=O)C[Si](C)(C)C   88   -69
hydrogen fluoride → CC(O)(F)OC(=O)C[Si](C)(C)C   132   -35
water → CC(O)(O)OC(=O)C[Si](C)(C)C   193   -46